Retro-[4+2] cycloaddition, calculated (gas phase, electronic energies; products apart; closed-shell steps only; machine-learned potential)

(reaction energy; eV)
O=C1N=C(F)NCS1 → C=S.N=C(F)N=C=O: +1.40 ± 0.02
C[C@]1(O)CC[C@@H]2N=C21 → C/C(O)=C1C=N/1.C=C: +1.62 ± 0.02
OCC1=CCCOO1 → C=CC(=O)CO.C=O: -1.61 ± 0.01
CC1=C=C(NN)OCN1 → C=N.CC#CC(=O)NN: -0.24 ± 0.03
CC1=C=C(NN)OCN1 → C=O.CC(=N)C#CNN: +0.74 ± 0.03
C/N=C1\NCOC=C1C → C=N.CN=C=C(C)C=O: +1.64 ± 0.03
CO[C@]1(F)C[C@H]2C(F)=C2S1 → C=C(F)OC.FC1=CC1=S: +0.75 ± 0.03
N=CC1CC=C(OCF)CO1 → C=CC(=C)OCF.N=CC=O: +1.19 ± 0.03
CC1=C=C(N)COC1 → C=C(N)C#CC.C=O: +0.23 ± 0.02
C#CC1(C)OC=CCS1 → C#CC(C)=S.C=CC=O: +0.95 ± 0.03
CC1=NC[C@H](CO)[C@@H](C)O1 → C/C=C/CO.C=NC(C)=O: +1.45 ± 0.03
O=C1NN=NCC1Br → C=NN=N.O=C=CBr: +2.68 ± 0.02